Calculated relative energies of isomers, kcal/mol (gas phase, no zero-point energy; best shapes found)

C=C1CC1CC=S  0.0
C1CC2=C(CS1)C2  3.5 ± 0.5
C=C1C/C1=C/CS  7.7 ± 0.5

C[C@]1(Br)C=NCS[C@@H]1CN  0.0
CC1=CN(CBr)SC1CN  8.9 ± 0.7
CC1=CN(Br)CSC1CN  24.0 ± 0.7

[C-]#[N+]C(=N)C(=O)C#CF  0.0
[NH+]#CN=C=C([O-])C#CF  40.0 ± 0.6
O=C(C#CF)C12N=C1N2  54.5 ± 0.6
[O-]C1=C=C(F)[N+]2=C1N[C]2  61.2 ± 2.1

C=NC(C)CC=O  0.0
C=N/C=C/C(C)O  8.2 ± 0.5
C=N[C@@H]1C[C@@H](O)C1  14.6 ± 0.5

CSC1=NOC(N)C=N1  0.0
CSC1=NC=C(N)ON1  4.4 ± 0.6
CS/C(N=O)=N/C=C\N  20.5 ± 2.1
CSC(N=O)/N=C\C=N  36.2 ± 0.6

[BH3-]/C=[N+]1\[SiH2]NC=C1C  0.0
B/C=N/C(C)=C\N[SiH3]  20.6 ± 0.6
[BH2-]=C[NH+]1[SiH2]NC=C1C  24.1 ± 0.6
B[C@H]1N=C(C)[C@H]1N[SiH3]  37.2 ± 0.6

C=C(C)CSSCc1ccncc1  0.0
C=C(C)[C@H]1SSCC2=C[C@H]1N=CC2  32.8 ± 0.9
C=C(C)CSSCC1=C=CN=CC1  76.7 ± 0.9

CN1CCN=C(CF)C1=O  0.0
CN1CCN/C(=C/F)C1=O  9.3 ± 0.7
C=CN(C)C(=O)C(=N)CF  13.2 ± 0.7
C=N/C(=C/F)C(=O)N(C)C  24.5 ± 0.7
C=CNC(=C/F)/C(O)=N/C  33.1 ± 0.7
C[N+]1=CCNC(CF)=C1[O-]  37.1 ± 0.8
CN1[CH-]C[NH2+]/C(=C/F)C1=O  80.2 ± 0.7

CSCC1(C(=O)O)CC1  0.0
CSCC1=C(O)OCC1  12.7 ± 0.6
CSCC(=C=O)CCO  22.8 ± 0.6

CC/C(Br)=C\C(C)=S  0.0
CCC(C)(Br)C=C=S  2.6 ± 0.6
C=C(S)/C=C(/Br)CC  3.5 ± 0.6
CCC1(Br)C=C(S)C1  7.0 ± 0.6